Computed reactions, easiest found (electronic energies, gas phase; products apart; closed-shell steps only)

Start: CS(=O)(=O)O/C=C/N

| product | barrier (kJ/mol) | reaction energy (kJ/mol) |
|---|---|---|
| CS(=O)(=O)C(N)C=O | 186 ± 9 | -21 ± 2 |
| C#CN.CS(=O)(=O)O | 240 ± 3 | 125 ± 2 |
| C=S1(=O)OCC(N)O1 | 241 ± 3 | 142 ± 2 |
| CS(=O)(=O)OCC=N | 261 ± 2 | -7 ± 2 |
| C=S(=O)(O)O/C=C/N | 291 ± 2 | 205 ± 2 |
| CS(=O)O.N=CC=O | 362 ± 2 | 87 ± 2 |

Start: CC(C)(C)/C=C\C(F)F

| product | barrier (kJ/mol) | reaction energy (kJ/mol) |
|---|---|---|
| CC(C)(C)C=C=CF.F | 315 ± 3 | 126 ± 3 |

Start: [N-]=[N+]=NC(=O)/C=C/CN

| product | barrier (kJ/mol) | reaction energy (kJ/mol) |
|---|---|---|
| NC/C=C/c1nnno1 | 87 ± 3 | 54 ± 3 |
| N#N.NC/C=C/N=C=O | 128 ± 3 | -220 ± 3 |
| [N-]=[N+]=NC(C=C=O)CN | 162 ± 3 | 67 ± 3 |
| NCC=C=C=O.[N-]=[N+]=N | 271 ± 3 | 205 ± 3 |

Start: O=S(=O)(O)O/C=C\F

| product | barrier (kJ/mol) | reaction energy (kJ/mol) |
|---|---|---|
| O/C=C\F.O=S(=O)=O | 159 ± 2 | 84 ± 2 |
| O=CCF.O=S(=O)=O | 166 ± 2 | 58 ± 2 |
| O=S12(O)O[C@H](F)[C@@H]1O2 | 313 ± 2 | 250 ± 2 |
| O=C=CF.O=S(O)O | 348 ± 2 | 112 ± 2 |

Start: C=C/C=C/OOC

| product | barrier (kJ/mol) | reaction energy (kJ/mol) |
|---|---|---|
| COC/C=C\C=O | 62 ± 1 | -252 ± 1 |
| COOC1C=CC1 | 165 ± 1 | 49 ± 1 |

Start: CP(C)(=O)/C=C/CO

| product | barrier (kJ/mol) | reaction energy (kJ/mol) |
|---|---|---|
| CP(C)(O)=CC1CO1 | 196 ± 2 | 182 ± 2 |
| CP(C)(O)=C/C=C/O | 260 ± 2 | 129 ± 2 |
| C#CCO.CP(C)O | 317 ± 2 | 239 ± 2 |
| C=CP(C)(C)=O.C=O | 404 ± 2 | 88 ± 2 |
| C.C=[P+]([O-])/C=C/CO | 410 ± 2 | 173 ± 2 |